Calculated reactions, lowest barriers found (electronic energies, gas phase; products apart; closed-shell steps only; from a machine-learned potential)

reaction, barrier, reaction energy (kcal/mol)
CCC1(NN)CC1 -> CCC(CC)=NN | 58.0 ± 0.5 | -19.8 ± 0.5
CCC1(NN)CC1 -> CC=C1CC1.NN | 82.7 ± 0.5 | 31.8 ± 0.5
B/C=N/CN(C)C -> BCN=C.C=NC | 41.5 ± 0.5 | 17.6 ± 0.5
B/C=N/CN(C)C -> B=CNCN(C)C | 62.1 ± 0.5 | 24.0 ± 0.5
C=C1[C@H]2N[C@@]12C -> C=C=CC(C)=N | 29.5 ± 0.5 | -39.1 ± 0.4
C=C1[C@H]2N[C@@]12C -> C=C=C(C)C=N | 31.4 ± 0.4 | -37.8 ± 0.4
C=C1[C@H]2N[C@@]12C -> C=C1NC=C1C | 57.4 ± 0.4 | -29.9 ± 0.4
C=C1[C@H]2N[C@@]12C -> C[C@@]12[C@H]3N1[C@]32C | 81.3 ± 0.5 | 16.1 ± 0.5
C=C(O)C(O)/C(C)=N\N -> C/C(=C\O)[N-][NH3+].C=C=O | 58.3 ± 0.6 | 63.8 ± 0.7
C=C(O)C(O)/C(C)=N\N -> C=C(O)[C@H](O)[C@H](C)N=N | 69.0 ± 0.6 | 7.4 ± 0.6
CP(CS)C(C)(O)C(=O)Cl -> CC(=O)P(C)CS.Cl.[C-]#[O+] | 36.5 ± 0.7 | 14.9 ± 0.7
CP(CS)C(C)(O)C(=O)Cl -> C/C(O)=C(/O)Cl.C=PCS | 47.7 ± 0.7 | 46.3 ± 0.7
CP(CS)C(C)(O)C(=O)Cl -> C/C(O)=C(\O)Cl.C/P=C/S | 48.9 ± 0.7 | 41.5 ± 0.7
CP(CS)C(C)(O)C(=O)Cl -> CC(C(=O)Cl)=P(C)(O)CS | 70.1 ± 2.1 | -15.9 ± 0.7
CP(CS)C(C)(O)C(=O)Cl -> C=C(C(=O)Cl)P(C)CS.O | 72.4 ± 0.7 | 12.9 ± 0.7
C/C=N\CC(C)CC=N -> C[C@H]1NC=C[C@H](C)CN1 | 38.9 ± 0.7 | -7.6 ± 0.6
C/C=N\CC(C)CC=N -> C/C=N\CC(C)/C=C\N | 70.8 ± 0.6 | 2.0 ± 0.6
C/C=N\CC(C)CC=N -> C=CN=C.CCCC=N | 82.2 ± 0.6 | 25.2 ± 0.6
C/C=N\CC(C)CC=N -> C#N.C/C=N\CC(C)C | 102.9 ± 0.7 | 9.1 ± 0.7
CC(C)(C=S)NCN -> CC(C)=CS.N=CN | 40.2 ± 0.6 | 1.2 ± 0.6
CC(C)(C=S)NCN -> C=NC(C)(C)C=S.N | 53.0 ± 0.6 | 12.9 ± 0.6
CC(C)(C=S)NCN -> C=N.CC(C)(N)C=S | 55.9 ± 0.6 | 15.8 ± 0.6
CC(C)(C=S)NCN -> C=C(C)C=S.NCN | 78.5 ± 0.6 | 13.2 ± 0.6
C=C(CN)/C(C)=N\NC -> C=[NH+][N-]/C(C)=C(\C)CN | 52.4 ± 0.7 | 20.3 ± 0.6
C=C(CN)/C(C)=N\NC -> CNN1C/C1=C(\C)CN | 70.5 ± 2.1 | 30.8 ± 0.6